Partners for C=CC: lowest calculated barriers found (gas phase, electronic energies; relative to separate molecules; ±0.5 kcal/mol)

| partner | products | barrier (kcal/mol) | reaction energy (kcal/mol) |
|---|---|---|---|
| nitric acid | CC(C)O[N+](=O)[O-] | 25.6 | -20.8 |
| imidazole | C[C@@H]1C[C@@H]2C=N[C@H]1N2 | 29.3 | -5.8 |
| formonitrile oxide | CC1CC=NO1 | 11.9 | -47.2 |
| methanethiol | CSC(C)C | 43.9 | -24.4 |
| hydrogen cyanide | C=CCC=N | 35.1 | -7.6 |